Loss of methylamine, calculated barrier and reaction energy (electronic energies, gas phase; products apart; closed-shell steps only)

(barrier, reaction energy; kcal/mol)
CC(O)(S)CN | CC(=O)S.CN | 91.5 ± 0.4 | +10.3 ± 0.4
CC(O)(S)CN | CC(O)=S.CN | 70.4 ± 0.4 | +12.2 ± 0.4
C=CN(C)C(C)(N)NC | C=CN(C)C(C)=N.CN | 55.5 ± 0.6 | +7.0 ± 0.6
C[C@H](CO)[C@](C)(CN)[SiH](C)C | C/C(CO)=C(\C)[SiH](C)C.CN | 78.1 ± 2.2 | +19.5 ± 0.8
CN[C@H](O)[C@H](C)O | CC(O)C=O.CN | 35.0 ± 0.5 | +15.0 ± 0.5
CN[C@H](N)C[C@@H](C)C=C=N | CC(C=C=N)CC=N.CN | 54.2 ± 0.7 | +16.6 ± 0.7